Calculated barriers (gas phase, electronic energies; closed-shell steps only; machine-learned potential)

COC/C(=C/CN)C1CC1
→ C=C(CCN)C1CC1.C=O: barrier 47.7 ± 0.7 kcal/mol
→ CC/C=C(\C=C\N)COC: barrier 55.5 ± 2.1 kcal/mol
→ C=C/C=C(\CCN)COC: barrier 58.5 ± 2.1 kcal/mol
→ C=CC(COC)=C1CC1.N: barrier 61.0 ± 0.7 kcal/mol
→ CC/C=C(/C=C/N)COC: barrier 63.6 ± 0.7 kcal/mol
→ CC/C=C(/C=C\N)COC: barrier 65.0 ± 0.7 kcal/mol
→ C=C/C(=C\OC)C1CC1.N: barrier 75.3 ± 0.7 kcal/mol
→ COC[C@@H](C1CC1)[C@@H]1CN1: barrier 81.7 ± 0.7 kcal/mol
→ C=C(/C=C/N)C1CC1.CO: barrier 83.3 ± 0.7 kcal/mol
[SiH3]/C=C\C1CC1
→ CC/C=C/C=[SiH2]: barrier 60.8 ± 0.4 kcal/mol
→ C1=C[C@@H]2C[C@@H]2[SiH2]1.[H][H]: barrier 71.9 ± 0.5 kcal/mol
C#C/C=C\C1CC1
→ C1=CC=CCCC=1: barrier 52.4 ± 2.0 kcal/mol
Fc1ccc(/C=C(/C(F)F)C2CC2)cc1
→ C=C/C=C(\Cc1ccc(F)cc1)C(F)F: barrier 55.8 ± 2.3 kcal/mol
OCC/C=C(\B(O)O)C1CC1
→ C=CC(B(O)O)C1CC1.C=O: barrier 49.8 ± 0.8 kcal/mol
→ C=CC/C(=C/CCO)B(O)O: barrier 69.9 ± 2.1 kcal/mol
→ OB(O)[C@@H](C1CC1)[C@H]1CCO1: barrier 70.5 ± 0.8 kcal/mol
→ O[B-](O)=C(CCC=[OH+])C1CC1: barrier 77.3 ± 0.8 kcal/mol
→ C=C/C=C(\CCCO)B(O)O: barrier 90.2 ± 2.1 kcal/mol
→ C/C=C(\B(O)O)C1CC1.C=O: barrier 93.3 ± 0.8 kcal/mol
C=C(C=O)C1CC1
→ C1=C(C2CC2)CO1: barrier 57.3 ± 0.3 kcal/mol
→ C=CCC(=C)C=O: barrier 63.9 ± 2.0 kcal/mol
→ C=C/C=C(\C)C=O: barrier 64.0 ± 0.3 kcal/mol
→ C1=CC1.C=C=CO: barrier 92.8 ± 0.3 kcal/mol
N#C/C=C(\C1CC1)[N+](=O)[O-]
→ N#C/C=C(/ON=O)C1CC1: barrier 54.0 ± 0.7 kcal/mol
CC(=O)C/C=C(\B(O)O)C1CC1
→ C[C@@]1(O)C[C@@H]1C(B(O)O)=C1CC1: barrier 64.4 ± 0.8 kcal/mol
→ C/C(O)=C\C=C(/B(O)O)C1CC1: barrier 68.6 ± 0.8 kcal/mol
→ C=C=O.C=CC(B(O)O)C1CC1: barrier 74.9 ± 0.8 kcal/mol
→ C=C(C)/C(=C/CC(C)=O)B(O)O: barrier 75.6 ± 2.2 kcal/mol
→ C/C=C(\B(O)OC(C)=O)C1CC1: barrier 78.1 ± 0.8 kcal/mol